Isomers by computed energy, eV (electronic energies, gas phase; best shapes found; machine-learned potential, ±0.03 eV)

CC(=C(N)N)/C(CF)=N/N < CN(N)C(=C=C(N)N)CF < C[NH+](N)C(=C=C([NH-])N)CF < CN(N)C(=C=C([NH-])[NH3+])CF
0.00, 1.49, 2.58, 2.97

COCCC1CCOC1=O < O[C@]12COCC[C@H]1CCO2 < O=C1COCCCCCO1 < O=C1COCCC1CCO < C=CC1CCOCC1(O)O
0.00, 0.07, 0.27, 0.37, 0.63

C=C(C=O)CC(=N)OC < C=C1CON=C(OC)C1 < C=C(C)/C=C(\N=O)OC < C=C1CC(N=O)(OC)C1
0.00, 1.62, 2.66, 3.07

C=C=C(C)C(=O)C(C)C(C)=N < CC#C/C(OC)=C(/C)C(C)=N < C=C=C=C(OC)C(C)C(C)=N < CO[C@]12C#CC[C@](C)(N1)[C@@H]2C
0.00, 0.98, 1.38, 2.97